Computed barriers and reaction energies (electronic energies, gas phase; relative to separate molecules; products in contact; machine-learned potential)

C1=[CH:3]C[CH:4]=C1.OB(O)C[C:1]#[N:2] → OB(O)C[C:1]1=[N:2][C@H:3]2C=C[C@@H:4]1C2 ([4+2] cycloaddition): formed C1–C4, N2–C3; reaction energy 3.3 ± 0.8 kcal/mol, Ea = 34.2 ± 0.8 kcal/mol

C1=C[CH:4]=C[CH2:3]1.OB(O)C[C:1]#[N:2] → OB(O)C[C:1](=[NH:2])[CH:4]1C=C[CH:3]=C1 (addition): broken C3–H5; formed C1–C4, N2–H5; reaction energy -5.9 ± 0.8 kcal/mol, Ea = 37.8 ± 0.8 kcal/mol

C1=[CH:2]C[CH:3]=C1.N#C[CH2:1]B(O)O → N#C[C@H:1](B(O)O)[C@H:2]1C=C[CH2:3]C1 (addition): broken C1–H4; formed C1–C2, H4–C3; reaction energy -17.2 ± 0.8 kcal/mol, Ea = 48.6 ± 0.8 kcal/mol


C1=C[CH:4]=[CH:3]C1.CS(=O)[CH2:1]C#[N:2] → CS(=O)[CH:1]=C=[N:2][CH:4]1C=CC[CH2:3]1 (addition): broken C1–H5; formed N2–C4, H5–C3; reaction energy 7.5 ± 0.8 kcal/mol, Ea = 39.0 ± 0.8 kcal/mol

C1=C[CH:4]=[CH:3]C1.CS([CH2:1]C#N)=[O:2] → C[S+]([CH-:1]C#N)[O:2][CH:4]1C=CC[CH2:3]1 (addition): broken C1–H5; formed O2–C4, H5–C3; reaction energy 5.7 ± 0.8 kcal/mol, Ea = 43.4 ± 0.8 kcal/mol

C1=C[CH:4]=C[CH2:3]1.CS(=O)C[C:1]#[N:2] → CS(=O)C/[CH:1]=[N:2]/[CH:4]1C=C[CH:3]=C1 (addition): broken C3–H5; formed C1–H5, N2–C4; reaction energy 0.1 ± 0.8 kcal/mol, Ea = 47.2 ± 0.8 kcal/mol

C1=C[CH:3]=[CH:4]C1.N#CCS([CH3:1])=[O:2] → N#CC[S+]([CH2-:1])[O:2][CH:3]1C=CC[CH2:4]1 (addition): broken C1–H5; formed O2–C3, H5–C4; reaction energy 16.6 ± 0.8 kcal/mol, Ea = 56.6 ± 0.8 kcal/mol

C1=C[CH:3]=[CH:4]C1.N#CCS([CH3:1])=[O:2] → N#CC[S+]([CH2-:1])[O:2][CH:4]1CC=C[CH2:3]1 (addition): broken C1–H5; formed O2–C4, H5–C3; reaction energy 16.4 ± 0.8 kcal/mol, Ea = 62.6 ± 0.8 kcal/mol


C1=[CH:3]C[CH:4]=C1.N#CC[CH:1]=[O:2] → N#CC[C@H:1]1[O:2][C@@H:3]2C=C[C@H:4]1C2 ([4+2] cycloaddition): formed C1–C4, O2–C3; reaction energy -14.0 ± 0.7 kcal/mol, Ea = 19.7 ± 0.7 kcal/mol

C1=[CH:3]C[CH:4]=C1.O=CC[C:1]#[N:2] → O=CC[C:1]1=[N:2][C@H:4]2C=C[C@@H:3]1C2 ([4+2] cycloaddition): formed C1–C3, N2–C4; reaction energy -5.5 ± 0.7 kcal/mol, Ea = 24.9 ± 0.7 kcal/mol

C1=C[CH:4]=C[CH2:3]1.O=CC[C:1]#[N:2] → O=CC[C:1](=[NH:2])[CH:4]1C=C[CH:3]=C1 (addition): broken C3–H5; formed C1–C4, N2–H5; reaction energy -9.0 ± 0.7 kcal/mol, Ea = 34.0 ± 0.7 kcal/mol

C1=[CH:2]C[CH:3]=C1.N#CC[CH:1]=O → N#CC[C:1](=O)[CH:2]1C=C[CH2:3]C1 (addition): broken C1–H4; formed C1–C2, H4–C3; reaction energy -26.9 ± 0.7 kcal/mol, Ea = 35.9 ± 0.7 kcal/mol

C1=C[CH:4]=C[CH2:3]1.O=CC[C:1]#[N:2] → O=CC/[CH:1]=[N:2]/[CH:4]1C=C[CH:3]=C1 (addition): broken C3–H5; formed C1–H5, N2–C4; reaction energy 1.0 ± 0.7 kcal/mol, Ea = 45.4 ± 0.7 kcal/mol

C1=C[CH:3]=[CH:2]C1.N#CC[CH:1]=O → N#CC[C:1](=O)[CH:2]1CC=C[CH2:3]1 (addition): broken C1–H4; formed C1–C2, H4–C3; reaction energy -26.5 ± 0.7 kcal/mol, Ea = 49.0 ± 0.7 kcal/mol


C1=[CH:3]C[CH:4]=C1.C=CC[C:1]#[N:2] → C=CC[C:1]1=[N:2][C@@H:3]2C=C[C@H:4]1C2 ([4+2] cycloaddition): formed C1–C4, N2–C3; reaction energy -2.4 ± 0.7 kcal/mol, Ea = 28.1 ± 0.7 kcal/mol

C1=C[CH:4]=[CH:3]C1.N#C[CH2:1]C=[CH2:2] → N#C/[CH:1]=C/[CH2:2][CH:3]1CC=C[CH2:4]1 (addition): broken C1–H5; formed C2–C3, H5–C4; reaction energy -22.0 ± 0.7 kcal/mol, Ea = 32.3 ± 0.7 kcal/mol

C1=C[CH:3]=[CH:4]C1.C=C[CH2:1]C#[N:2] → C=C[CH:1]=C=[N:2][CH:3]1C=CC[CH2:4]1 (addition): broken C1–H5; formed N2–C3, H5–C4; reaction energy 6.3 ± 0.7 kcal/mol, Ea = 35.9 ± 0.7 kcal/mol

C1=[CH:2]C[CH:3]=C1.C=C[CH2:1]C#N → C=C[C@@H:1](C#N)[C@@H:2]1C=C[CH2:3]C1 (addition): broken C1–H4; formed C1–C2, H4–C3; reaction energy -19.7 ± 0.7 kcal/mol, Ea = 41.0 ± 2.1 kcal/mol

C1=C[CH:4]=[CH:3]C1.C=C[CH2:1]C#[N:2] → C=C[CH:1]=C=[N:2][CH:3]1CC=C[CH2:4]1 (addition): broken C1–H5; formed N2–C3, H5–C4; reaction energy 5.9 ± 0.7 kcal/mol, Ea = 42.5 ± 0.7 kcal/mol


C1=[CH:3]C[CH:4]=C1.C[C:1]#[N:2] → C[C:1]1=[N:2][C@H:4]2C=C[C@@H:3]1C2 ([4+2] cycloaddition): formed C1–C3, N2–C4; reaction energy -1.4 ± 0.6 kcal/mol, Ea = 28.4 ± 0.6 kcal/mol

C([CH3:1])#[N:2].C1=C[CH:4]=[CH:3]C1 → C(=[CH2:1])=[N:2][CH:4]1C=CC[CH2:3]1 (addition): broken C1–H5; formed N2–C4, H5–C3; reaction energy 12.6 ± 0.6 kcal/mol, Ea = 43.8 ± 0.6 kcal/mol

C([CH3:1])#[N:2].C1=C[CH:4]=[CH:3]C1 → C(=[CH2:1])=[N:2][CH:3]1CC=C[CH2:4]1 (addition): broken C1–H5; formed N2–C3, H5–C4; reaction energy 12.1 ± 0.6 kcal/mol, Ea = 48.2 ± 0.6 kcal/mol

C1=C[CH:4]=C[CH2:3]1.C[C:1]#[N:2] → C/[CH:1]=[N:2]/[CH:4]1C=C[CH:3]=C1 (addition): broken C3–H5; formed C1–H5, N2–C4; reaction energy 4.6 ± 0.6 kcal/mol, Ea = 48.3 ± 0.6 kcal/mol

C1=[CH:2]C[CH:3]=C1.N#C[CH3:1] → N#C[CH2:1][CH:2]1C=C[CH2:3]C1 (addition): broken C1–H4; formed C1–C2, H4–C3; reaction energy -18.2 ± 0.6 kcal/mol, Ea = 52.9 ± 0.6 kcal/mol


C1=C[CH:4]=C[CH2:3]1.Clc1ccc(C[C:1]#[N:2])cc1 → Clc1ccc(C[C:1](=[NH:2])[CH:4]2C=C[CH:3]=C2)cc1 (addition): broken C3–H5; formed C1–C4, N2–H5; reaction energy -7.4 ± 1.1 kcal/mol, Ea = 34.2 ± 1.1 kcal/mol

C1=C[CH:4]=[CH:3]C1.Clc1ccc([CH2:1]C#[N:2])cc1 → Clc1ccc([CH:1]=C=[N:2][CH:4]2C=CC[CH2:3]2)cc1 (addition): broken C1–H5; formed N2–C4, H5–C3; reaction energy 4.9 ± 1.1 kcal/mol, Ea = 35.2 ± 1.1 kcal/mol

C1=[CH:2]C[CH:3]=C1.N#CCc1ccc(Cl)[cH:1]c1 → N#CCc1ccc(Cl)[c:1]([CH:2]2C=C[CH2:3]C2)c1 (addition): broken C1–H4; formed C1–C2, H4–C3; reaction energy -21.0 ± 1.1 kcal/mol, Ea = 48.3 ± 1.1 kcal/mol


C1=C[CH:3]=[CH:4]C1.N#CCc1c[cH:1]nc[cH:2]1 → N#CCC1=C[C@H:1]2N=C[C@@H:2]1[C@H:4]1CC=C[C@@H:3]21 ([4+2] cycloaddition): formed C1–C3, C2–C4; reaction energy -5.0 ± 1.0 kcal/mol, Ea = 28.1 ± 1.0 kcal/mol


CSC[C:1]#[N:2].[N+](=[CH2:3])=[N-:4] → CSC[C:1]1=[N:2][N:4]=N[CH2:3]1 ([3+2] cycloaddition): formed C1–C3, N2–N4; reaction energy -14.8 ± 0.6 kcal/mol, Ea = 17.0 ± 0.6 kcal/mol

CSC[C:1]#[N:2].[N+](=[CH2:3])=[N-:4] → CSC[C:1]1=[N:2][CH2:3]N=[N:4]1 ([3+2] cycloaddition): formed C1–N4, N2–C3; reaction energy -26.5 ± 0.6 kcal/mol, Ea = 21.6 ± 0.6 kcal/mol

CSC[C:1]#[N:2].[N+](=[CH2:3])=[N-:4] → CSC[C:1](=[NH:2])[N-:4][N+]#[CH:3] (addition): broken C3–H5; formed C1–N4, N2–H5; reaction energy 10.4 ± 0.6 kcal/mol, Ea = 38.1 ± 0.6 kcal/mol

C=[N+]=[N-:3].C[S:2][CH2:1]C#N → C=[N+]=[N:3][CH2:1]C#N.C[S-:2] (substitution at carbon): broken C1–S2; formed C1–N3; reaction energy 46.8 ± 2.1 kcal/mol, Ea = 66.4 ± 2.1 kcal/mol